[3,3] sigmatropic shift, calculated barrier (gas phase, electronic energies; closed-shell steps only; machine-learned potential)

barrier in kcal/mol
- C=CC(N)CC=C=O → C=CC(=O)C/C=C/N: 45.7 ± 0.6
- CCC(=O)ON/C=N/C → CCC(=O)ON(C)C=N: 57.8 ± 2.1
- N#COC1C=C1CN → NCC1(N=C=O)C=C1: 11.8 ± 0.6
- C=CC(F)CC(=O)F → C=C(F)OC/C=C\F: 56.9 ± 0.6
- O=C=C=C1CNC1=S → C=C1C(=N)SC1=C=O: 48.1 ± 2.1
- C=NC1(CCC)C(=S)C1=S → CCCC1=NCSC1=C=S: 4.5 ± 2.1
- N#CN(O)C/C(O)=C\Cl → C=C(O)C(Cl)N=C=NO: 43.1 ± 0.7
- CC(C/C=C/O)C(=O)F → C=CC(O)O/C(F)=C\C: 48.1 ± 0.6
- C#CSC(/C=C/C)=C/C → CC=C=CC(C)C=C=S: 30.6 ± 0.6
- N#CC1(Cl)CCN1C=C=O → O=C1/C=N\CCC(Cl)=C=N1: 29.1 ± 0.8
- CC(C)=C(S)C1OC1=O → CC1(C)OC(=O)C=C1S: 29.9 ± 0.6
- COC(C)(C#CON)NC#N → COC(C)=C=C(N=C=N)ON: 28.4 ± 0.8